Loss of methane, calculated reaction energy (electronic energies, gas phase; products apart; closed-shell steps only; machine-learned potential)

reaction energy in kcal/mol
- C/C=C/C(OC)OC → C.C/C=C/C(=O)OC: -23.2 ± 0.3
- CCNC(=C=C=N)C(C)CS → C.C=NC(=C=C=N)C(C)CS: 25.6 ± 0.8
- CCC(COC)C(Br)=C=O → C.CCC(C=O)C(Br)=C=O: 1.0 ± 0.7
- CC(=O)C1C=CCC1 → C.O=C=C1C=CCC1: 25.1 ± 0.3
- CCCCCC(C)S → C.CCCCCC=S: 19.8 ± 0.6
- CC(=O)CC1CCC=C1NC(C)=O → C.CC(=O)CC1CCC=C1N=C=O: 18.6 ± 0.9
- CC(=O)NC1=CCCC1Cl → C.O=C=NC1=CCCC1Cl: 16.5 ± 0.7
- CC(=O)C(C)(O)/C(C)=N/O → C.CC(=O)C(=O)/C(C)=N/O: 18.7 ± 0.7
- CSCOC(C)(O)O → C.CSCOC(=O)O: -7.8 ± 0.6
- CC(=N)CN1CC1 → C.N#CCN1CC1: 6.5 ± 0.5
- C=C(C(O)CC)N(C)O → C.C=C(N=O)C(O)CC: 16.8 ± 0.6
- CC(=O)NC1CCC=C1[SiH3] → C.O=C=NC1CCC=C1[SiH3]: 16.3 ± 0.7
- CO/C(CN)=C1/CN1 → C.NCC(=O)C1=NC1: -5.5 ± 0.6
- CCNC(CCO)C(C)=O → C.CCNC1CCOC1=O: -5.1 ± 0.7